Isomers, calculated energies in kcal/mol (gas phase, no zero-point energy; best shapes found; from a machine-learned potential, ±0.7 kcal/mol)

CC1(C)OCCNC1Cl  0.0
C=CNC(Cl)C(C)(C)O  4.8
C=C(C)C(Cl)NCCO  15.2
CC1(C)O[CH-]C[NH2+]C1Cl  77.8

CC1CCN=C1C(S)=C=O  0.0
CC1CCN([S-])/C1=C/C#[O+]  4.3
CC1CCN(S)C1=C=C=O  17.1
C=CCCN(S)C#CC=O  58.1

CCC#COC(C)(N)C(C)C  0.0
C/C=C\[C]OC(C)(N)C(C)C  21.9
CCC#COC(C)([NH3+])[C-](C)C  82.4

CSC(=O)OCF  0.0
COC(=O)SCF  6.3
COC(=S)OCF  17.7